Substituent effects on [R]C1CS1 with methanethiolate, calculated (gas phase, electronic energies; relative to the pair in contact; lowest routes found; from a machine-learned potential, ±2 kJ/mol)

R = aminomethyl: C[S-].NCC1CS1 → CSCC([S-])CN

R,barrier / kJ/mol,reaction energy / kJ/mol
methyl,22,-73
2-thienyl,28,-84
propargyl,22,-80
trifluoromethoxy,24,-115
trimethylsilyl,33,-67
ethyl,20,-77
hydroxy,51,-59
hydroxymethyl,13,-104
methoxycarbonyl,21,-98
tert-butyl,32,-57
formyl,35,-85
ethynyl,31,-85
isopropenyl,29,-73
aminomethyl,37,-71
4-pyridyl,26,-85
chloromethyl,41,-95
isopropyl,21,-73
chloro,26,-114